Calculated reactions, lowest barriers found (electronic energies, gas phase; products apart; closed-shell steps only)

**C[C@H]1C[C@](Br)(CF)OCO1**

| product | reaction energy (kJ/mol) | barrier (kJ/mol) |
|---|---|---|
| C=CCC(Br)(CF)OCO | +60 ± 3 | 295 ± 3 |
| C=CC.C=O.O=C(Br)CF | +170 ± 3 | 307 ± 3 |
| C/C=C/C(Br)(CF)OCO | +61 ± 3 | 318 ± 3 |

* * *

**C=C/N=N\C(CCS)N=S**

| product | reaction energy (kJ/mol) | barrier (kJ/mol) |
|---|---|---|
| [S-]N1CC=[N+]=NC1CCS | -63 ± 9 | 61 ± 9 |
| C=C/N=N\C=N\S.C=CS | +33 ± 9 | 153 ± 9 |

* * *

**CC#CO/C=C(/C)O**

| product | reaction energy (kJ/mol) | barrier (kJ/mol) |
|---|---|---|
| C/C=C1/OC=C(C)O1 | -154 ± 1 | 161 ± 2 |
| CC(=C=O)/C=C(/C)O | -173 ± 1 | 224 ± 9 |
| C=C=COC#CC.O | +142 ± 1 | 366 ± 1 |